Easiest reactions found, calculated (gas phase, electronic energies; machine-learned potential)

**O=C/C(=C/Cl)C1CC1=O**

| product | barrier (kJ/mol) | reaction energy (kJ/mol) | kind |
|---|---|---|---|
| C=C1C=C(C=O)C(Cl)O1 | 119 ± 9 | -129 ± 3 | [3,3] sigmatropic shift |
| O[C@H]1OC2=C[C@H]2/C1=C\Cl | 263 ± 3 | 182 ± 3 |  |